Calculated reactions, lowest barriers found (gas phase, no zero-point energy; from a machine-learned potential, ±0.6 kcal/mol)

Start: COCC[C+](C)CF
1. C[OH+]CC/C(C)=C/F; ΔE -9.9 kcal/mol   barrier 4.4 kcal/mol  ([1,5] hydrogen shift)
2. C/[O+]=C\CC(C)CF; ΔE -23.6 kcal/mol   barrier 14.8 kcal/mol  ([1,3] hydrogen shift)
3. C[O+]1CC(C)(CF)C1; ΔE -8.8 kcal/mol   barrier 26.3 kcal/mol